Computed reactions, easiest found (electronic energies, gas phase; reactants and products apart; closed-shell steps only; from a machine-learned potential)

reaction, barrier, reaction energy (kcal/mol)
CCC(N)(C#CCl)CO>>C=O.CCC(N)=C=CCl,48.0 ± 0.6,12.6 ± 0.6
CCC(N)(C#CCl)CO>>CCC1(N)C/C1=C(\O)Cl,72.6 ± 0.6,-3.9 ± 0.6
CCC(N)(C#CCl)CO>>C=O.CCC(N)C#CCl,95.2 ± 0.6,23.2 ± 0.6
CCC(N)(C#CCl)CO>>CC.N=C(C#CCl)CO,103.1 ± 0.6,17.2 ± 0.6
CC/C(C)=C1\CC1N>>C=C(CC)C(=C)CN,49.2 ± 2.1,-16.3 ± 0.6
CC/C(C)=C1\CC1N>>CC/C(C)=C1\[CH-]C1[NH3+],65.0 ± 0.6,58.7 ± 0.6
CC/C(C)=C1\CC1N>>CC/C(C)=C(\C)C=N,65.9 ± 0.6,-23.9 ± 0.6
CC/C(C)=C1\CC1N>>C/C=C(/C)[C-]1CC1[NH3+],72.1 ± 0.6,55.5 ± 0.6
C#CC(CC)OCN>>C=C=CCC.NC=O,46.7 ± 0.6,-11.6 ± 0.6
C#CC(CC)OCN>>C#CC(O)CC.C=N,56.0 ± 0.6,19.1 ± 0.6
C#CC(CC)OCN>>C=C.C=C=COCN,62.3 ± 0.6,28.9 ± 0.6
C#CC(CC)OCN>>CCC=C=COCN,66.7 ± 0.6,-2.4 ± 0.6
C#CC(CC)OCN>>C#CC(=O)CC.CN,67.8 ± 0.6,8.0 ± 0.6
NS[C@@H](S)[C@@H]1CNO1>>C=N.NSC(S)C=O,40.4 ± 2.1,-28.9 ± 0.6
NS[C@@H](S)[C@@H]1CNO1>>NS/C(S)=C/CNO,62.3 ± 0.6,-11.5 ± 0.6
C=CC(C)CB(C)N>>CB(N)/C=C\C(C)C,73.6 ± 0.6,-2.1 ± 0.6
C=CC(C)CB(C)N>>CB1C[C@@H](C)[C@H](C)N1,74.9 ± 0.6,-14.2 ± 0.6
C=CC(C)CB(C)N>>C=CC(C)C.CB=N,81.3 ± 0.6,30.1 ± 0.6
C1N[C@@H]2O[C@H]12.FC([S-])=C=[SH+]>>FC1=C(S)S[C@H]2NC[C@H]2O1,22.1 ± 0.7,-85.9 ± 0.7
C/C=C1\OCCON1OO>>CC(O)C1=[N+]([O-])OCCO1,8.4 ± 2.1,-60.2 ± 0.7
C=CC1(N)CO1.NC/C=C\ON>>NO/C=C\CNCCC1(N)CO1,49.0 ± 0.8,-19.5 ± 0.8
C=CC1(N)CO1.NC/C=C\ON>>C=C[C@@]1(N[C@@H](CN)CON)CO1,67.9 ± 0.8,-16.5 ± 0.8
CC1=C(N)C1O>>C/C([C]N)=C/O,27.3 ± 0.4,-5.5 ± 0.5
CC1=C(N)C1O>>C/C=C(\N)C=O,34.8 ± 0.4,-41.2 ± 0.4
CC1=C(N)C1O>>CC1=CC1=N.O,46.0 ± 0.4,13.0 ± 0.4
CC1=C(N)C1O>>CC1=CC1(N)O,48.7 ± 0.4,0.8 ± 0.4
CC1=C(N)C1O>>C/C(C=N)=C/O,77.4 ± 0.5,-38.6 ± 0.4
CN1C[C@@]2(N)S[C@H]2P1>>CN1CC(=N)C(S)P1,26.1 ± 0.6,2.0 ± 0.6
CN1C[C@@]2(N)S[C@H]2P1>>CN1C=C(N)C(S)P1,42.7 ± 0.6,2.1 ± 0.6
CN1C[C@@]2(N)S[C@H]2P1>>CN1CC2(N)CP1S2,43.1 ± 0.6,-19.4 ± 0.6
CN1C[C@@]2(N)S[C@H]2P1>>CN1CC(N)(S)C=P1,59.1 ± 0.6,0.6 ± 0.6
CN1C[C@@]2(N)S[C@H]2P1>>CN1CSC(N)=CP1,66.5 ± 2.1,-1.2 ± 0.6
CN1C[C@@]2(N)S[C@H]2P1>>CN1CC(=N)SCP1,73.8 ± 0.6,-1.7 ± 0.6
O=C1C=C=NN1>>N#CC1NC1=O,20.1 ± 2.1,-44.4 ± 2.1
O=C1C=C=NN1>>OC1=NN=C=C1,58.0 ± 2.0,19.1 ± 2.0
CO[C@@](O)(F)O[C@H](N)C(C)=S>>COC(=O)OC(N)C(C)=S.F,24.5 ± 0.8,-6.1 ± 0.8
CO[C@@](O)(F)O[C@H](N)C(C)=S>>CO[C@@]1(F)O[C@H](N)[C@@](C)(S)O1,35.6 ± 0.8,-8.1 ± 0.8
CO[C@@](O)(F)O[C@H](N)C(C)=S>>CC(=S)C(N)OC(=O)F.CO,46.2 ± 0.8,8.9 ± 0.8
CO[C@@](O)(F)O[C@H](N)C(C)=S>>CC(=S)C(N)OC(=O)O.CF,71.2 ± 0.8,-2.8 ± 0.8